Lowest calculated barriers found (gas phase, no zero-point energy; reactants and products apart; closed-shell steps only)

reactant: N[C@H]1[C@H](Br)CCC[C@@H]1F
product: Br.NC1=CCCCC1F
reaction energy: 19 ± 1 kcal/mol
barrier: 55 ± 1 kcal/mol

reactant: N[C@H]1[C@H](Br)CCC[C@@H]1F
product: Br.N[C@H]1C=CCC[C@@H]1F
reaction energy: 24 ± 1 kcal/mol
barrier: 58 ± 1 kcal/mol

reactant: N[C@H]1[C@H](Br)CCC[C@@H]1F
product: [NH3+][C@@H]1[C-](F)CCC[C@H]1Br
reaction energy: 69 ± 1 kcal/mol
barrier: 78 ± 1 kcal/mol

reactant: N[C@H]1[C@H](Br)CCC[C@@H]1F
product: N[C@@H]1[C@@H](CF)CC[C@H]1Br
reaction energy: 8 ± 1 kcal/mol
barrier: 90 ± 1 kcal/mol

reactant: COCCN=S.NC=C=CN
product: COCCN(S)/C(C=N)=C/N
reaction energy: -50 ± 1 kcal/mol
barrier: -1 ± 1 kcal/mol

reactant: COCCN=S.NC=C=CN
product: COCCNSC(N)C#CN
reaction energy: -28 ± 1 kcal/mol
barrier: 7 ± 1 kcal/mol

reactant: CC(C)=C(Cl)Br
product: C[C@@H]1C[C@]1(Cl)Br
reaction energy: 10 ± 1 kcal/mol
barrier: 75 ± 2 kcal/mol

reactant: CC(C)=C(Cl)Br
product: C/C(Cl)=C(\C)Br
reaction energy: -2 ± 1 kcal/mol
barrier: 96 ± 1 kcal/mol

reactant: CC(C)=C(Cl)Br
product: CC#CBr.CCl
reaction energy: 41 ± 1 kcal/mol
barrier: 125 ± 2 kcal/mol

reactant: C=C1N=N1.CB1CN[SiH2]1
product: C=C1N2[SiH2]NCB(C)N12
reaction energy: -90 ± 1 kcal/mol
barrier: 3 ± 1 kcal/mol

reactant: C=C1N=N1.CB1CN[SiH2]1
product: CB1CN[SiH]1CC1=NN1
reaction energy: -37 ± 1 kcal/mol
barrier: 18 ± 1 kcal/mol

reactant: C1=NOCN1.C=CP(F)C=O
product: CC(N1C=NCO1)P(F)C=O
reaction energy: -18 ± 1 kcal/mol
barrier: 35 ± 1 kcal/mol

reactant: C1=NOCN1.C=CP(F)C=O
product: O=CP(F)CCN1C=NCO1
reaction energy: -19 ± 1 kcal/mol
barrier: 37 ± 1 kcal/mol

reactant: C1=NOCN1.C=CP(F)C=O
product: C=CP(F)N1C=NOC1.C=O
reaction energy: -11 ± 1 kcal/mol
barrier: 65 ± 1 kcal/mol

reactant: C=C(F)C(C)(F)N(C)C
product: C/C(F)=C(/C)F.C=NC
reaction energy: 20 ± 1 kcal/mol
barrier: 64 ± 1 kcal/mol

reactant: C=C(F)C(C)(F)N(C)C
product: C#CC(C)(F)N(C)C.F
reaction energy: 30 ± 1 kcal/mol
barrier: 82 ± 1 kcal/mol

reactant: C=C(F)C(C)(F)N(C)C
product: CN(C)[C@@]1(F)C[C@@]1(C)F
reaction energy: 9 ± 1 kcal/mol
barrier: 87 ± 1 kcal/mol

reactant: C=C(F)C(C)(F)N(C)C
product: C=C(F)/C(C)=N/C.CF
reaction energy: 20 ± 1 kcal/mol
barrier: 91 ± 1 kcal/mol

reactant: CP(C=O)C(N)=S
product: C/P=C/O.N=C=S
reaction energy: 27 ± 1 kcal/mol
barrier: 38 ± 1 kcal/mol

reactant: CP(C=O)C(N)=S
product: CP(C=O)C(=N)S
reaction energy: 15 ± 1 kcal/mol
barrier: 42 ± 1 kcal/mol

reactant: CP(C=O)C(N)=S
product: CP1C(=N)SC1O
reaction energy: 11 ± 1 kcal/mol
barrier: 48 ± 1 kcal/mol

reactant: CP(C=O)C(N)=S
product: C[PH+](C=O)C(=N)[S-]
reaction energy: 29 ± 1 kcal/mol
barrier: 55 ± 1 kcal/mol

reactant: C#C[C@@](C)(O)[C@@H](C)Br
product: Br.C#CC(C)C(C)=O
reaction energy: 7 ± 1 kcal/mol
barrier: 52 ± 1 kcal/mol

reactant: C#C[C@@](C)(O)[C@@H](C)Br
product: Br.C#CC(C)(O)C=C
reaction energy: 25 ± 1 kcal/mol
barrier: 59 ± 1 kcal/mol

reactant: C#C[C@@](C)(O)[C@@H](C)Br
product: C[C@H]1/C(=C\Br)[C@@]1(C)O
reaction energy: 6 ± 1 kcal/mol
barrier: 66 ± 2 kcal/mol

reactant: C#C[C@@](C)(O)[C@@H](C)Br
product: CC(=C=CO)C(C)Br
reaction energy: -2 ± 1 kcal/mol
barrier: 66 ± 1 kcal/mol

reactant: C#C[C@@](C)(O)[C@@H](C)Br
product: C#CC(=C)C(C)Br.O
reaction energy: 13 ± 1 kcal/mol
barrier: 69 ± 1 kcal/mol

reactant: C#C[C@@](C)(O)[C@@H](C)Br
product: C#C/C(C)=C(\C)Br.O
reaction energy: 10 ± 1 kcal/mol
barrier: 73 ± 1 kcal/mol

reactant: C#C[C@@](C)(O)[C@@H](C)Br
product: C=C1O[C@@]1(C)[C@@H](C)Br
reaction energy: 1 ± 1 kcal/mol
barrier: 75 ± 1 kcal/mol

reactant: N=C(/C=N/CF)CN
product: NCC(N)=C=NCF
reaction energy: 19 ± 1 kcal/mol
barrier: 64 ± 1 kcal/mol

reactant: N=C(/C=N/CF)CN
product: CN.N#C/C=N/CF
reaction energy: 15 ± 1 kcal/mol
barrier: 102 ± 1 kcal/mol

reactant: N=C(/C=N/CF)CN
product: C=NCF.N#CCN
reaction energy: 12 ± 1 kcal/mol
barrier: 106 ± 2 kcal/mol

reactant: N=C(/C=N/CF)CN
product: C=N.N=C/C=N/CF
reaction energy: 26 ± 1 kcal/mol
barrier: 108 ± 1 kcal/mol

reactant: C/C=C/N(O)S
product: CC(O)/C=N/S
reaction energy: -41 ± 1 kcal/mol
barrier: 39 ± 2 kcal/mol

reactant: C/C=C/N(O)S
product: C/C=C/N=S.O
reaction energy: -16 ± 2 kcal/mol
barrier: 40 ± 1 kcal/mol

reactant: OCCc1cc[nH]c1
product: OCCC1=CCN=C1
reaction energy: 16 ± 1 kcal/mol
barrier: 50 ± 1 kcal/mol

reactant: OCCc1cc[nH]c1
product: OCCC1=CC=NC1
reaction energy: 16 ± 1 kcal/mol
barrier: 51 ± 1 kcal/mol

reactant: OCCc1cc[nH]c1
product: C=C1C=CNC1.C=O
reaction energy: 42 ± 1 kcal/mol
barrier: 52 ± 1 kcal/mol

reactant: OCCc1cc[nH]c1
product: C1=C[C@@H]2CCO[C@H]2N1
reaction energy: 31 ± 1 kcal/mol
barrier: 79 ± 1 kcal/mol

reactant: OCCc1cc[nH]c1
product: C1=[NH+][CH-]C2(C1)CCO2
reaction energy: 62 ± 1 kcal/mol
barrier: 81 ± 1 kcal/mol

reactant: OCCc1cc[nH]c1
product: C1=C2CCOC2CN1
reaction energy: 24 ± 1 kcal/mol
barrier: 81 ± 1 kcal/mol

reactant: OCCc1cc[nH]c1
product: C=O.Cc1cc[nH]c1
reaction energy: 20 ± 1 kcal/mol
barrier: 93 ± 1 kcal/mol

reactant: CCC(=N)O[SiH2]O
product: CCC(=O)N[SiH2]O
reaction energy: -2 ± 1 kcal/mol
barrier: 14 ± 1 kcal/mol

reactant: CCC(=N)O[SiH2]O
product: CCC#N.O[SiH2]O
reaction energy: 10 ± 1 kcal/mol
barrier: 61 ± 1 kcal/mol

reactant: CCC(=N)O[SiH2]O
product: CCC=N.O=[SiH]O
reaction energy: 38 ± 1 kcal/mol
barrier: 72 ± 1 kcal/mol

reactant: CCC(=N)O[SiH2]O
product: CC.N#CO[SiH2]O
reaction energy: 29 ± 1 kcal/mol
barrier: 106 ± 1 kcal/mol